Computed reactions and their energies (gas phase, no zero-point energy; reactants and products apart; from a machine-learned potential, ±2 kJ/mol)

Reactions of C=C(C)C(=O)CP

| product | reaction energy (kJ/mol) | kind |
|---|---|---|
| CC1(C)PCC1=O | -29 |  |
| C=C(C)/C(O)=C/P | 29 | [1,3] hydrogen shift |
| C=C(C)[C]O.C=P | 358 |  |


Reactions of C/C(F)=C\O.N#COCCCl

| product | reaction energy (kJ/mol) | kind |
|---|---|---|
| CC(F)(C=O)C(=N)OCCCl | -157 | addition |
| C/C(F)=C\OC(=N)OCCCl | -111 | addition |


Reactions of CN(C#N)CNN

| product | reaction energy (kJ/mol) | kind |
|---|---|---|
| C=NN.CN=C=N | 69 |  |
| CN1CNNC1=N | -63 |  |
| C=NC.N#CNN | 90 |  |
| CN(C#N)C=N.N | -79 | loss of ammonia |
| CN1[C]NNNC1 | 164 |  |